Reactions found by calculation (gas phase, electronic energies; products apart, ions in contact)

Cc1ccc([C:2]2=CC(=O)O[C:1]2([O-])[F:3])cc1 → Cc1ccc([C:2]2([F:3])C=C([O-])O[C:1]2=O)cc1 ([1,2] shift of a group): broken C1–F3; formed C2–F3; activation energy 11 ± 1 kcal/mol; ΔE = +5 ± 1 kcal/mol

CC(C)[C@@H]([SiH3])[C@:2](CO)([O:1]C)[OH:3] → CC(C)C([SiH3])[C:2](CO)=[O:3].C[OH:1] (loss of methanol): broken O1–C2, O3–H4; formed O1–H4; activation energy 41 ± 1 kcal/mol; ΔE = +6 ± 1 kcal/mol

CO[C@](O)([C@@H](C(C)C)[SiH3:3])[CH2:1][OH:2] → CO[C@](O)([C@@H](C(C)C)[SiH2:3][OH:2])[CH3:1] (rearrangement): broken C1–O2, Si3–H4; formed C1–H4, O2–Si3; activation energy 82 ± 1 kcal/mol; ΔE = -41 ± 1 kcal/mol

CC(C)[C@@H:3]([SiH3])[C@](O)(CO)[O:2][CH3:1] → CC(C)[C@@:3]1([SiH3])[C@](O)(CO)[O:2]1.[CH4:1] (loss of methane): broken C1–O2, C3–H4; formed C1–H4, O2–C3; activation energy 105 ± 2 kcal/mol; ΔE = +19 ± 1 kcal/mol

CC[C:1](C)(N)[O:2]C(O)=S → CC[C:1](C)=[NH2+].OC([S-])=[O:2] (dissociation): broken C1–O2; activation energy 5 ± 1 kcal/mol; ΔE = +3 ± 1 kcal/mol

C[CH2:1][C:2](C)(N)[O:3]C(O)=S → C/[CH:1]=[C:2](\C)N.OC(=S)[OH:3] (fragmentation): broken C1–H4, C2–O3; formed O3–H4; activation energy 26 ± 1 kcal/mol; ΔE = +16 ± 1 kcal/mol

CCC(C)(N)OC([OH:1])=[S:2] → CCC(C)(N)OC(=[O:1])[SH:2] ([1,3] hydrogen shift): broken O1–H3; formed S2–H3; activation energy 29 ± 1 kcal/mol; ΔE = -9 ± 1 kcal/mol

CCC(C)(N)[O:1][C:2](=S)[OH:3] → CCC(C)(N)[OH:1].S=[C:2]=[O:3] (fragmentation): broken O1–C2, O3–H4; formed O1–H4; activation energy 42 ± 1 kcal/mol; ΔE = -8 ± 1 kcal/mol

CCC(C)(O[C:2](O)=[S:3])[NH2:1] → CC[C@]1(C)O[C@@:2](O)([SH:3])[NH:1]1 (rearrangement): broken N1–H4; formed N1–C2, S3–H4; activation energy 52 ± 1 kcal/mol; ΔE = +19 ± 1 kcal/mol

CCC(C)(O[C:2](=S)[OH:3])[NH2:1] → CCC1(C)O[C:2](=S)[NH:1]1.[OH2:3] (loss of water): broken N1–H4, C2–O3; formed N1–C2, O3–H4; activation energy 64 ± 1 kcal/mol; ΔE = +17 ± 1 kcal/mol